Calculated reactions, lowest barriers found (electronic energies, gas phase; reactants and products apart; closed-shell steps only)

C1=CCNNC=1.O=C1C=C=NN1

| product | reaction energy (kcal/mol) | barrier (kcal/mol) |
|---|---|---|
| O=C1C=C=NN1C1C=CCNN1 | -58.5 ± 2.2 | -2.0 ± 2.2 |


FCN=C=C1CCCNC1

| product | reaction energy (kcal/mol) | barrier (kcal/mol) |
|---|---|---|
| C=C(/C=N/CF)CCC=N | -1.9 ± 0.7 | 54.6 ± 0.7 |
| C=C(/C=N\CF)CCC=N | 3.9 ± 0.7 | 56.2 ± 0.7 |
| FCN[C]C12CCCN1C2 | 32.1 ± 0.7 | 57.3 ± 0.7 |
| C=CCC(=C=NCF)CN | 12.4 ± 0.7 | 74.6 ± 0.7 |
| C=NCCCC=C=NCF | 14.4 ± 0.7 | 78.9 ± 2.1 |
| C=NCC(=C=NCF)CC | 14.9 ± 0.7 | 106.2 ± 0.7 |


C[N+](C)(C[Si](C)(C)Cl)[B-](F)(F)F

| product | reaction energy (kcal/mol) | barrier (kcal/mol) |
|---|---|---|
| CN(C)B(F)F.C[Si](C)(Cl)CF | 46.1 ± 0.8 | 89.1 ± 1.0 |
| CF.CN(C[Si](C)(C)Cl)B(F)F | 45.2 ± 0.8 | 91.0 ± 0.9 |


CC1=C(S)CO1.CCSC(Cl)Cl

| product | reaction energy (kcal/mol) | barrier (kcal/mol) |
|---|---|---|
| CCSC(Cl)(Cl)[C@@]1(C)OC[C@@H]1S | -26.1 ± 0.8 | 58.4 ± 0.8 |


C#CN(S)N=C.CC1(S)C=NC1

| product | reaction energy (kcal/mol) | barrier (kcal/mol) |
|---|---|---|
| C=NN(S)/C=C/[C@@H]1N=C[C@@]1(C)S | -49.5 ± 0.8 | 32.2 ± 0.8 |


CCN1[C@@H]([C@@H](C)N)[C@@H]1C

| product | reaction energy (kcal/mol) | barrier (kcal/mol) |
|---|---|---|
| C/C=[N+](\[CH-]C(C)N)CC | 21.6 ± 0.6 | 50.4 ± 0.7 |
| C=C[C@H]1[C@H](C)N1CC.N | 18.2 ± 0.6 | 77.0 ± 0.6 |
| C=C[C@@H](NCC)[C@@H](C)N | -6.0 ± 0.6 | 81.0 ± 0.6 |